Isomers by computed energy, kcal/mol (gas phase, no zero-point energy; best shapes found)

isomer,energy
CSCC(=O)C(C)C=O,0.0
C=CC(O)C(=O)CSC,9.9 ± 0.6
CC1C(O)C([O-])=C[S+]1C,22.5 ± 0.6

isomer,energy
C=C1C=C2CN2C(=O)C1,0.0
C=C1C=C([O-])C[N+]#CC1,35.0 ± 2.2
C=C1C=C2CN=C(C1)O2,37.3 ± 0.6
CC1=Cc2cnc(o2)C1,56.2 ± 2.1

isomer,energy
CC(C)CC(=O)F,0.0
C[C@H]1C[C@](C)(F)O1,23.4 ± 0.5
C=C(F)OC(C)C,30.4 ± 0.5

isomer,energy
CCN1COC(C)=C1C,0.0
C/C=[N+]1\COC(C)[C-]1C,29.4 ± 0.6
CC[N+]1=COC(C)[C-]1C,33.4 ± 0.7
[CH2-]C1=C(C)OC[NH+]1CC,60.2 ± 0.6

isomer,energy
CC1(F)CC[N+]([O-])=C1F,0.0
ON1CC[C@]2(F)C[C@]12F,19.5 ± 0.6
CC[C@]1(F)C[C@]1(F)N=O,31.7 ± 0.6

isomer,energy
CP[C@H]1CNC[C@@H](C)C1,0.0
CP[C@]1(C)C[C@H](C)CN1,2.7 ± 0.6
C[C@H](CN)C[C@@H]1CP1C,12.1 ± 0.6
C=C(CC(C)CN)PC,15.5 ± 0.6
CP[C@H]1C[C@H]1[C@H](C)CN,20.2 ± 0.6

isomer,energy
CC(=O)OCS(C)(=O)=O,0.0
C=C(O)OCS(C)(=O)=O,24.7 ± 0.6
C=S(=O)(O)COC(C)=O,46.7 ± 0.6
CC(=O)OC=S(C)(=O)O,48.7 ± 0.6
C=S1(=O)COC(C)(O)O1,52.5 ± 0.6
CC(=O)OS1(C)(=O)CO1,57.3 ± 0.7

isomer,energy
CO[C@H]1CN(P)CS[C@]1(O)[SiH3],0.0
COCCN(P)CSC(=O)[SiH3],6.8 ± 0.8
COC(CN(P)CS)C(=O)[SiH3],13.0 ± 0.8
CO[C@@H](C)[C@@](O)([SiH3])SCN=P,16.9 ± 0.8

isomer,energy
NC=C=P(=S)CO,0.0
NC#CP(S)CO,0.4 ± 0.5
[NH2+]=C=CP([S-])CO,8.0 ± 0.5
NC(S)=C=PCO,11.0 ± 0.5

isomer,energy
C[C@H]1SCC(=O)[C@@H]1C=O,0.0
C=C[C@H]1C(=O)CS[C@H]1O,9.6 ± 0.6
C/C=C(/C=O)C(=O)CS,13.6 ± 0.6
C=CCC(=O)CSC=O,14.3 ± 0.6
C=CC(C=O)C(=O)CS,20.8 ± 0.6
C=C[C@H](C=O)[C@@]1(O)CS1,29.3 ± 0.6